Addition, calculated (gas phase, electronic energies; relative to separate molecules; closed-shell steps only; machine-learned potential)

barrier, reaction energy in kcal/mol
CC(C)C(C)OS(C)(=O)=O.CN → CNS(C)(=O)(O)OC(C)C(C)C: 54.2 ± 0.9, 47.3 ± 0.9
C/C(F)=C/O.O=C=C1CCO1 → C[C@@](F)(C=O)C(=O)[C@@H]1CCO1: 26.9 ± 0.8, -48.9 ± 0.8
C#CC(C)Cl.CC(C)CBr → C=C(C(C)Cl)C(C)(C)CBr: 73.8 ± 2.1, -36.6 ± 0.7
NCN=C=O.S=c1[nH][nH]scno1 → N/C=N\C(=O)SC1NNSC=NO1: 40.0 ± 0.9, -14.4 ± 0.9
Br.CC(=O)C(C)OS(C)(=O)=O → C[C@@H](OS(C)(=O)=O)[C@](C)(O)Br: 20.7 ± 0.8, -11.8 ± 0.8
BO.CC(OS(C)(=O)=O)c1cccs1 → BOS(C)(=O)(O)OC(C)c1cccs1: 40.7 ± 1.0, 39.2 ± 1.0